Lowest calculated barriers found (gas phase, electronic energies; products apart; closed-shell steps only; ±3 kJ/mol)

Reactions of CC(O)C#CCCCP

| product | barrier (kJ/mol) | reaction energy (kJ/mol) |
|---|---|---|
| C=C=CC(C)O.C=CP | 240 | 104 |
| C=CC#CCCCP.O | 292 | 43 |
| C=CCC#CC(C)O.P | 310 | 105 |
| C.O=CC#CCCCP | 391 | 51 |
| C[C@H](O)/C=C1\C[C@H]1CP | 437 | 14 |
| C#CCCCP.C=CO | 440 | 101 |

---

Reactions of N#CC1C(=O)OC(=O)C1=[N+]([O-])[O-]

| product | barrier (kJ/mol) | reaction energy (kJ/mol) |
|---|---|---|
| N#CC1=C(N([O-])O)C(=O)OC1=O | 118 | 24 |
| O=C1OC(=O)C2(C=N2)C1=[N+]([O-])[O-] | 279 | 167 |